Calculated reactions (gas phase, no zero-point energy; relative to separate molecules; closed-shell steps only)

Reactions of C/N=C(\C)OCNC

| product | barrier (eV) |
|---|---|
| C=NC.CNC(C)=O | 1.08 ± 0.02 |
| CNCN(C)C(C)=O | 1.75 ± 0.02 |
| CNC=O.C[C]NC | 3.75 ± 0.03 |

Reactions of CCOC(=O)C(C)N

| product | barrier (eV) |
|---|---|
| C=C.CC(N)C(=O)O | 2.37 ± 0.02 |
| CCO[C@@]1(O)N[C@H]1C | 2.99 ± 0.02 |
| C=CC(=O)OCC.N | 3.05 ± 0.02 |
| CC1NC1=O.CCO | 3.33 ± 0.02 |
| CCO/C(O)=C(/C)N | 3.38 ± 0.02 |
| CC(N)=C=O.CCO | 3.57 ± 0.03 |

Reactions of CC(CCl)SC(O)O

| product | barrier (eV) |
|---|---|
| CC(S)CCl.O=CO | 1.60 ± 0.02 |
| CC(CCl)SC=O.O | 1.82 ± 0.02 |
| C=C(C)SC(O)O.Cl | 2.66 ± 0.02 |
| C=CCCl.OC(O)S | 3.17 ± 0.02 |
| C/C=C/Cl.OC(O)S | 3.17 ± 0.02 |
| C/C=C\Cl.OC(O)S | 3.23 ± 0.02 |
| CC(CCl)SC(=O)O.[H][H] | 3.57 ± 0.03 |

Reactions of C[C@@]1([C@@H](S)C=N)CCO1

| product | barrier (eV) |
|---|---|
| C/C(CCO)=C(\S)C=N | 2.67 ± 0.03 |
| C=C(C)C(S)C=N.C=O | 2.81 ± 0.03 |
| C=C(CCO)C(S)C=N | 2.87 ± 0.03 |
| C=C.CC(=O)C(S)C=N | 2.96 ± 0.03 |
| CCO[C@@]1(C)S[C@H]1C=N | 3.04 ± 0.03 |
| CC1CCO1.N=CC=S | 3.54 ± 0.03 |
| C=N.CC1(C=S)CCO1 | 4.84 ± 0.03 |

Reactions of C=C1OCCC(CC)=C1Br

| product | barrier (eV) |
|---|---|
| CCC1=CCOC(C)=C1Br | 2.95 ± 0.03 |
| C=C/C(CC)=C(/Br)C(C)=O | 3.05 ± 0.03 |
| C=C/C(CC)=C(/Br)C(=C)O | 3.21 ± 0.03 |
| CC1=C(Br)C2(CCO1)CC2 | 3.74 ± 0.03 |
| C/C=C1\CCOC(C)=C1Br | 3.86 ± 0.03 |

Reactions of C=C(C)C=C=N.C=C(F)C1=CC1

| product | barrier (eV) |
|---|---|
| C=C(F)[C@@]12CC(C)=CC(=N)[C@@H]1C2 | 0.74 ± 0.04 |
| C[C@@]1(C=C=N)CCC(F)=C2C[C@H]21 | 1.20 ± 0.04 |

Reactions of C=CC(O)PO.CC(N)/C=C\O

| product | barrier (eV) |
|---|---|
| C/C(N)=C\[C@@H](O)[C@H](C)[C@@H](O)PO | 1.96 ± 0.04 |

Reactions of CC(C)(P)C1=COO1

| product | barrier (eV) |
|---|---|
| CC(C)(P)C(=O)C=O | 0.52 ± 0.09 |

Reactions of C[C@@H]1CN(C)[C@H](O)C(O)=N1

| product | barrier (eV) |
|---|---|
| C[C@@H]1CN(C)[C@H](O)C(=O)N1 | 1.50 ± 0.03 |
| CNCC(C)/N=C(/O)C=O | 2.37 ± 0.03 |
| C[C@@H]1CN(C)[C@@H]2O[C@]2(O)N1 | 2.75 ± 0.03 |
| C/C=N\C(O)=C(\O)N(C)C | 5.16 ± 0.03 |

Reactions of CC#CC(=O)C(C)N

| product | barrier (eV) |
|---|---|
| CC=C=C=O.CC=N | 2.25 ± 0.02 |
| C=CN.CC=C=C=O | 2.47 ± 0.02 |
| CC#C/C(O)=C(/C)N | 3.07 ± 0.02 |
| C/C=C1/NC(C)C1=O | 3.12 ± 0.03 |
| CC1=CC(=O)C(C)N1 | 3.53 ± 0.02 |
| CC1=CC(=O)C(N)C1 | 3.59 ± 0.09 |

Reactions of C=CC(=O)[C@@H](Br)[C@@]1(F)CC1=C

| product | barrier (eV) |
|---|---|
| C[C@@H]1CC2=C[C@]2(F)[C@H](Br)C1=O | 1.95 ± 0.03 |
| O=C1[C@H]2C[C@]3(C[C@]3(F)[C@@H]1Br)C2 | 2.47 ± 0.03 |

Reactions of C=C(OCCO)C(N)O

| product | barrier (eV) |
|---|---|
| C=C(C=O)OCCO.N | 1.90 ± 0.03 |
| C=CO.CC(=O)C(N)O | 2.28 ± 0.03 |
| C=C(C=N)OCCO.O | 2.47 ± 0.03 |
| C=COCCO.N=CO | 4.23 ± 0.03 |